Calculated reaction energies (gas phase, no zero-point energy; relative to separate molecules; from a machine-learned potential, ±4 kJ/mol)

reactant: C1=[C:2]2C(=NN1)C[BH:1]2.O=CN=[C:4]=[NH:3]
product: O=C/N=[C:4]1\[c:2]2c[nH]nc2C[BH:1][NH:3]1
bonds: broken B1-C2; formed B1-N3, C2-C4
reaction energy: -415 kJ/mol

reactant: B1C2=CNN=C2[CH2:1]1.N=[C:2]=NC=[O:3]
product: N=[C:2](/N=C\[OH:3])[CH:1]1BC2=CNN=C21
bonds: broken C1-H4; formed C1-C2, H4-O3
reaction energy: -110 kJ/mol

reactant: B1CC2=N[NH:1]C=C12.O=CN=[C:3]=[NH:2]
product: O=C/N=[C:3](\[N:1]1C=C2BCC2=N1)[NH2:2]
bonds: broken N1-H4; formed N1-C3, H4-N2
reaction energy: -101 kJ/mol